Computed activation energies (electronic energies, gas phase; relative to separate molecules; machine-learned potential, ±0.7 kcal/mol)

reaction, barrier (kcal/mol)
C=CO.O=C(Cl)CC1CC1>>O=CCC(O)(Cl)CC1CC1  19.0
C=CO.O=C(Cl)CC1CC1>>CC(O)O/C(Cl)=C/C1CC1  38.1
C=CO.O=C(Cl)CC1CC1>>OCCO/C(Cl)=C\C1CC1  49.5
C=CO.O=C(Cl)CC1CC1>>O=CCOC(Cl)CC1CC1  56.2
C=CO.O=C(Cl)CC1CC1>>C[C@H](O)[C@H]1C[C@@H]1CC(=O)Cl  89.1
C=CO.O=C(Cl)CCF>>O=CCC(O)(Cl)CCF  22.1
C=CO.O=C(Cl)CCF>>C=COC(=O)CCF.Cl  22.8
C=CO.O=C(Cl)CCF>>CC(O)O/C(Cl)=C\CF  33.6
C=CO.O=C(Cl)CCF>>CC(O)O/C(Cl)=C/CF  36.1
C=CO.O=C(Cl)CCF>>C=COC(O)(Cl)CCF  41.7
C=CO.CC#CCC(=O)Cl>>C=CO/C(C)=C/CC(=O)Cl  53.3
C=CO.CC#CCC(=O)Cl>>C=CO/C(=C/C)CC(=O)Cl  55.0
C=CO.O=CCC(=O)Cl>>O=CCC(O)CC(=O)Cl  14.9
C=CO.O=CCC(=O)Cl>>O=CCC(O)(Cl)CC=O  22.5
C=CO.O=CCC(=O)Cl>>C=COC(=O)CC=O.Cl  25.6
C=CO.O=CCC(=O)Cl>>CC(O)O/C=C\C(=O)Cl  30.9
C=CO.O=CCC(=O)Cl>>O=C/C=C(/Cl)OCCO  44.4
C=CO.CS(=O)CC(=O)Cl>>C=COC(=O)CS(C)=O.Cl  25.6
C=CO.CS(=O)CC(=O)Cl>>CS(=O)/C=C(\Cl)OCCO  50.6
C=CO.CS(=O)CC(=O)Cl>>[CH2-][S+](CC(=O)Cl)OC(C)O  52.0
C=CO.CC(=O)CCC(=O)Cl>>CC(O)(CC=O)CCC(=O)Cl  18.8
C=CO.CC(=O)CCC(=O)Cl>>CC(=O)CCC(O)(Cl)CC=O  22.3
C=CO.CC(=O)CCC(=O)Cl>>C=COC(=O)CCC(C)=O.Cl  24.7
C=CO.CC(=O)CCC(=O)Cl>>CC(=O)C/C=C(\O)Cl.CC=O  34.7
C=CO.CC(=O)CCC(=O)Cl>>C=COC(=O)Cl.CCC(C)=O  82.8